Loss of hydrogen: 12 computed examples (electronic energies, gas phase; relative to separate molecules; products apart, ions in contact; closed-shell steps only)

barrier, reaction energy in kcal/mol
- C=CC(P)OC.C[NH+]1[BH2-]C(=O)C1 → C=CC(P)OC.CN1BC(=O)C1.[H][H]: 65.5 ± 0.8, 13.3 ± 0.8
- C/C(=C/O)C(C)F → CC(=C=O)C(C)F.[H][H]: 93.0 ± 0.5, 29.1 ± 0.5
- CCCOC/C=C(\N)S → CCCO/C=C/C(=N)S.[H][H]: 60.1 ± 0.6, 26.2 ± 0.6
- CCSC(Cl)/N=C(/F)S → CCS/C(Cl)=N/C(F)=S.[H][H]: 52.4 ± 0.6, 21.3 ± 0.6
- CNCCC[SiH3] → CN1CCC[SiH2]1.[H][H]: 45.8 ± 0.4, 0.0 ± 0.4
- CC1=C2SN=CC2[BH2-][OH+]1 → CC1=C2SN=CC2BO1.[H][H]: 26.5 ± 0.6, -10.8 ± 0.6
- C[SiH2]C(O)O → C[Si@H]1O[C@H]1O.[H][H]: 64.2 ± 0.3, 21.0 ± 0.4
- C[C@H]1C(N(C)N)=C[C@H](O)N1C → CC1C(N(C)N)=CC(=O)N1C.[H][H]: 93.5 ± 2.1, -0.6 ± 0.8
- CC(Br)CNC(C)C → CC(C)=NCC(C)Br.[H][H]: 98.2 ± 2.1, 27.6 ± 0.6
- N#CCC([O-])C(F)(F)F → N#C/C=C(/[O-])C(F)(F)F.[H][H]: 60.1 ± 0.6, 6.0 ± 0.6
- SC1CCCS1 → S=C1CCCS1.[H][H]: 83.9 ± 0.4, 22.8 ± 0.4
- NC1=C(Cl)COC1 → N=C1COC=C1Cl.[H][H]: 93.7 ± 0.5, 29.7 ± 0.5